Easiest reactions found, calculated (gas phase, electronic energies; relative to the pair in contact; products in contact; ±0.7 kcal/mol)

CS.N#CC[S-]
1. CSS.[CH2-]C#N; energy change +34 kcal/mol   activation energy 54 kcal/mol
2. CSCC#N.[SH-]; energy change +2 kcal/mol   activation energy 62 kcal/mol
C=[N+]([O-])[O-].O=Cc1ccc(Cl)cc1
1. O=Cc1ccc(C[N+](=O)[O-])cc1.[Cl-]; energy change -37 kcal/mol   activation energy 18 kcal/mol
C=[N+]([O-])[O-].CC(=O)CCl
1. C=[N+]([O-])OCC(C)=O.[Cl-]; energy change -12 kcal/mol   activation energy 16 kcal/mol
2. C/C([O-])=C/Cl.C[N+](=O)[O-]; energy change +1 kcal/mol   activation energy 17 kcal/mol
3. C=C([O-])CCl.C=[N+]([O-])O; energy change +17 kcal/mol   activation energy 20 kcal/mol
4. C=C([O-])CCl.C[N+](=O)[O-]; energy change +5 kcal/mol   activation energy 20 kcal/mol
CSS(=O)(=O)COC(F)(F)F.[Cl-]
1. CSS(=O)[O-].FC(F)(F)OCCl; energy change -1 kcal/mol   activation energy 22 kcal/mol
2. CSS(=O)([O-])=COC(F)(F)F.Cl; energy change +20 kcal/mol   activation energy 29 kcal/mol
COS(=O)(=O)CC=O.[Cl-]
1. COS(=O)[O-].O=CCCl; energy change +9 kcal/mol   activation energy 27 kcal/mol